Loss of hydrogen fluoride, calculated (gas phase, electronic energies; reactants and products apart; closed-shell steps only)

reaction energy, barrier in kcal/mol
C[C@@H](S)C[C@](F)([SiH3])N(C)C>>CC(S)CC(=[SiH2])N(C)C.F  26.7 ± 0.7  40.7 ± 0.7
CS/C(F)=C/COCN>>CSC1=CCOCN1.F  -7.9 ± 0.6  41.1 ± 0.6
CC(F)NC1CC1>>C=CNC1CC1.F  18.7 ± 0.5  44.0 ± 0.5
C=CC(C)(F)NC(=O)F>>C=CC(C)(F)N=C=O.F  16.1 ± 0.6  46.6 ± 0.6
CC(O)/C=C/S.NC(N)F>>CC(O)/C=C/S.F.N=CN  9.5 ± 0.7  48.7 ± 0.7
CC[C@@](O)(NC)[C@@H](O)F>>CCC(O)(C=O)NC.F  12.8 ± 0.6  49.7 ± 0.6
CN[C@@H](CBr)[C@@H](C)F>>C/C=C(/CBr)NC.F  11.6 ± 0.6  61.1 ± 0.6
OCC1=CCCC1CF>>C=C1CCC=C1CO.F  8.8 ± 0.6  62.1 ± 0.6
NC[C@@H]1C=COC[C@@H]1F>>F.NCC1C=COC=C1  8.9 ± 0.6  62.2 ± 0.6
C=CC(CF)COC>>C=CC(=C)COC.F  9.0 ± 0.6  62.5 ± 0.6
NC1=CCCC1C(F)F>>F.NC1=CCC/C1=C\F  18.3 ± 0.6  67.4 ± 0.7
FC(=C=S)C[SiH3]>>F.[SiH3]C=C=C=S  14.4 ± 0.4  68.0 ± 0.4
FC(F)C1CCC=C1C(F)(F)F>>F.F/C=C1/CCC=C1C(F)(F)F  20.7 ± 0.8  72.3 ± 0.8
C[C@@H](F)C1=C[C@H](F)C1>>C/C=C1/C=C(F)C1.F  12.7 ± 0.6  74.1 ± 0.6
FCC1=CCCC1[SiH3]>>C=C1C=CCC1[SiH3].F  7.2 ± 0.6  74.8 ± 0.6
CC1(N)CCS/C1=C\CF>>C=C=C1SCCC1(C)N.F  24.2 ± 0.7  74.9 ± 0.7
FC1C=CCC1>>C1=CCCC=1.F  81.3 ± 0.4  76.2 ± 0.5
FCC1CCC=C1C(F)F>>F.F/C=C1\C=CCC1CF  16.7 ± 0.7  80.1 ± 0.7
FC(F)(F)C1=CCCC1c1ccco1>>F.FC(F)=C1C=CCC1c1ccco1  26.5 ± 1.0  84.3 ± 1.0
FC1=CCCC1>>C1=CCCC=1.F  80.0 ± 0.4  111.9 ± 0.4